Isomers by computed energy, kJ/mol (gas phase, no zero-point energy; best shapes found; ±1.9 kJ/mol)

isomer,energy
C[C@@H]1CC[C@@H]1[C@@H](C)OC=O,0
C[C@@H]1CC[C@@]12OCO[C@@H]2C,59
C=COCO/C(=C\C)CC,128
CCOCOC1=CCC1C,152